[R]CN=C=O with pyrrole (addition): calculated barriers for 7 substituents R (gas phase, electronic energies; relative to separate molecules; lowest routes found; machine-learned potential, ±0.8 kcal/mol)

R = bromo: O=C=NCBr.c1cc[nH]c1 → O/C(=N/CBr)n1cccc1

barrier, kcal/mol
O=C=NCBr.c1cc[nH]c1 → O/C(=N/CBr)n1cccc1: 48.5
O=C=NCO.c1cc[nH]c1 → OC/N=C(/O)n1cccc1: 49.4
CN(C)CN=C=O.c1cc[nH]c1 → CN(C)C/N=C(/O)n1cccc1: 50.7
O=C=NCC1CC1.c1cc[nH]c1 → O/C(=N/CC1CC1)n1cccc1: 51.4
O=C=NC[SiH3].c1cc[nH]c1 → O/C(=N/C[SiH3])n1cccc1: 52.0
COCCN=C=O.c1cc[nH]c1 → COCC/N=C(/O)n1cccc1: 52.1
CSCN=C=O.c1cc[nH]c1 → CSC/N=C(/O)n1cccc1: 54.9